Computed reactant, transition state and product (gas phase, no zero-point energy; ±2 kJ/mol)

C[C@@]1(N)O[C@@H](O)O1 → CC(N)=O.O=CO (retro-[2+2] cycloaddition)

Start (Å)
C 1.51 -0.29 0.33
C 0.14 -0.27 -0.31
N 0.05 -1.22 -1.34
O -0.29 1.02 -0.75
C -1.34 0.96 0.20
O -1.33 1.96 1.13
O -0.92 -0.30 0.68
H 1.70 -1.26 0.78
H 1.57 0.47 1.10
H 2.27 -0.10 -0.43
H 0.41 -2.12 -1.07
H -0.89 -1.31 -1.69
H -2.33 0.96 -0.25
H -0.47 1.98 1.54

Saddle point (Å), 87 kJ/mol above the start
C 1.54 -0.39 0.21
C 0.26 -0.26 -0.54
N -0.06 -1.24 -1.37
O -0.26 0.93 -0.81
C -1.29 0.90 0.48
O -1.10 2.02 1.22
O -0.95 -0.23 1.02
H 1.66 -1.40 0.60
H 1.57 0.32 1.02
H 2.35 -0.18 -0.49
H 0.29 -2.17 -1.22
H -0.90 -1.13 -1.92
H -2.23 1.01 -0.06
H -0.48 1.77 1.91

Product (Å), -109 kJ/mol from the start
C 1.79 -0.54 -0.49
C 0.46 -0.30 -1.15
N -0.27 -1.41 -1.43
O 0.07 0.81 -1.45
C -1.14 1.25 1.32
O -1.96 1.99 2.08
O -0.66 0.21 1.67
H 1.96 -1.58 -0.23
H 1.83 0.07 0.41
H 2.58 -0.21 -1.16
H -0.04 -2.29 -1.02
H -1.20 -1.28 -1.78
H -0.98 1.71 0.34
H -2.05 1.52 2.92

Bond lengths, start to saddle to product (Å; atoms in order): C2–O4 1.43, 1.32, 1.22; C5–O7 1.41, 1.30, 1.20